[4+2] cycloaddition, calculated reaction energy and barrier (gas phase, electronic energies; relative to separate molecules; closed-shell steps only; ±4 kJ/mol)

reaction energy, barrier in kJ/mol
C1=CCC=C1.COS(=O)(=O)OC | COS1(=O)(OC)OC2C=CC1C2 | 198 | 277
CC#CC(O)=S.O=C1N2CC12Br | CC1=C=C(O)SO[C@]12N1C[C@@]12Br | 70 | 180
C=CC(=S)C=S.CC1=C(N)NO1 | C[C@]12ON[C@@]1(N)CC=C(C=S)S2 | -222 | 40
N#C/C(Br)=C\F.O=C=C(S)C=O | O=C=C(S)[C@H]1ON=C=C(Br)[C@H]1F | 271 | 300
C=C=CC=C=S.CNC1=C(C)OO1 | C=C1C=CC(=S)[C@]2(C)OO[C@]12NC | -289 | 98
COOC(C)=O.N=C/C(Cl)=C\N | COO[C@]1(C)ONC=C(Cl)[C@H]1N | 149 | 253
O=C=NC(F)=S.O=c1ooooo1 | O=C1N=C(F)SC2(OOOOO2)O1 | -26 | 44
C=C=C1CC1=C.S=C1CC1CBr | C=C1S[C@]2(CC3=C1C3)C[C@H]2CBr | -229 | 62
COCC(O)=S.O=NC#CCO | COCC1(O)ON=C=C(CO)S1 | -121 | 32
C=C=C1CC1=C.S=C1CC1CBr | C=C1C2=C(CS[C@]13C[C@@H]3CBr)C2 | -226 | 104
C=C1C/C1=N\O.N=C1CC=CP1 | N=C1C[C@H]2[C@H](CC3=C(C3)N2O)P1 | -53 | 123
C/C=N/C(=O)Br.C=C1PNC1=O | C=C1PN[C@]12OC(Br)=N[C@H](C)O2 | 24 | 73